Calculated reaction path (gas phase, no zero-point energy; ±0.8 kcal/mol)

C=NC/C(=C/Cl)C(C)(O)CC → CC[C@](C)(O)[C@@H]1C=NC[C@@H]1Cl

Start (Å)
C 0.24 3.20 -1.31
N 0.56 2.19 -0.61
C 1.16 1.05 -1.30
C 0.36 -0.19 -1.02
C -0.19 -0.79 -2.08
Cl -1.14 -2.23 -2.07
C 0.26 -0.63 0.45
C 0.83 -2.03 0.64
O 1.08 0.20 1.26
C -1.20 -0.50 0.91
C -1.43 -0.93 2.35
H 0.39 3.24 -2.39
H -0.21 4.06 -0.82
H 2.17 0.93 -0.91
H 1.23 1.23 -2.38
H -0.07 -0.39 -3.07
H 0.21 -2.78 0.16
H 1.83 -2.07 0.23
H 0.88 -2.24 1.71
H 0.81 1.12 1.10
H -1.84 -1.08 0.24
H -1.49 0.55 0.78
H -0.73 -0.42 3.02
H -2.44 -0.68 2.66
H -1.30 -2.00 2.47

Saddle point (Å), 71.9 kcal/mol above the start
C -0.48 2.79 -2.35
N 0.23 2.74 -1.28
C 0.77 1.68 -0.67
C 0.34 0.24 -0.80
C -0.39 -0.17 -1.92
Cl -1.45 -1.53 -1.97
C 0.46 -0.58 0.50
C 0.96 -1.99 0.24
O 1.47 -0.01 1.34
C -0.90 -0.52 1.21
C -0.94 -1.25 2.55
H -0.52 2.01 -3.10
H -1.03 3.70 -2.54
H 1.53 1.87 0.07
H 1.44 0.55 -1.27
H -0.23 0.24 -2.89
H 0.26 -2.56 -0.37
H 1.91 -1.94 -0.28
H 1.11 -2.50 1.18
H 1.09 0.74 1.79
H -1.67 -0.91 0.55
H -1.13 0.54 1.36
H -0.14 -0.92 3.21
H -1.89 -1.07 3.04
H -0.83 -2.33 2.41

Product (Å), -18.5 kcal/mol from the start
C -0.90 1.59 -1.85
N 0.03 2.48 -1.13
C 0.96 1.76 -0.65
C 0.89 0.27 -0.88
C -0.12 0.29 -2.05
Cl -1.20 -1.11 -2.28
C 0.60 -0.49 0.44
C 0.82 -1.98 0.27
O 1.61 -0.09 1.37
C -0.78 -0.16 1.00
C -1.11 -0.85 2.32
H -1.20 2.04 -2.79
H -1.79 1.45 -1.24
H 1.76 2.22 -0.07
H 1.86 -0.11 -1.23
H 0.45 0.35 -2.97
H 0.09 -2.42 -0.40
H 1.82 -2.15 -0.14
H 0.77 -2.47 1.23
H 1.38 0.77 1.72
H -1.54 -0.41 0.26
H -0.83 0.93 1.14
H -0.33 -0.70 3.05
H -2.04 -0.47 2.72
H -1.23 -1.93 2.17

Bond lengths, start to saddle to product (Å; atoms in order): C3-H15 1.09, 1.44, 2.15; C1-C5 4.08, 2.99, 1.53; C4-H15 2.15, 1.24, 1.09